Addition: 25 computed examples (gas phase, electronic energies; relative to separate molecules; closed-shell steps only)

barrier, reaction energy in kcal/mol
- O.O=C1C=C(O)C(=O)O1 → O=C1OC(O)(O)C=C1O: 47.0 ± 0.4, +3.2 ± 0.4
- C=CO.O=C1C=C(CF)C(=O)O1 → C=COC1(O)C=C(CF)C(=O)O1: 40.6 ± 0.8, -2.5 ± 0.8
- C=P.O=C1C=C(C2CC2)C(=O)O1 → C=PC1(C2CC2)CC(=O)OC1=O: 29.0 ± 0.8, -22.1 ± 0.8
- CP1CC1=C=O.OC/N=N/CBr → CP1CC1C(=O)N(CBr)/N=C/O: 28.0 ± 0.9, -54.7 ± 0.8
- C=CC1=CC(=O)OC1=O.CC(=O)O → C=C(O)OC(C)C1=CC(=O)OC1=O: 48.1 ± 0.5, +12.3 ± 0.5
- BrC1=CNO1.CC1=C(O)SC(=O)O1 → CC1=C(O)SC(O)(N2C=C(Br)O2)O1: 41.2 ± 0.9, +0.9 ± 0.9
- F.O=C1C=C(C(F)F)C(=O)O1 → O=C1OC(O)(F)C=C1C(F)F: 39.5 ± 0.8, -3.0 ± 0.8
- BC.COC1=CC(=O)OC1=O → CBOC1OC(=O)C=C1OC: 6.0 ± 0.8, -48.1 ± 0.8
- NN.O=C1C=C(CO)C(=O)O1 → NNC1C(=O)OC(O)=C1CO: 70.4 ± 0.8, +0.1 ± 0.8
- O=C1C=C(S)C(=O)O1.c1ccoc1 → O=C1OC(=O)[C@@H]([C@@H]2C=COC2)C1=S: 28.3 ± 0.9, +1.9 ± 0.9
- F.O=C1C=C(C(=O)O)C(=O)O1 → O=C1C=C(C(O)(O)F)C(=O)O1: 36.8 ± 0.8, -1.3 ± 0.8
- C1=CCC=C1.O=C1C=C(C(=O)O)C(=O)O1 → O=C(O)C1=C=C(OC2CC=CC2)OC1=O: 73.5 ± 0.7, +52.9 ± 0.6
- C=C=N/C=C/S.O=C1ONC1O → C=C=N[C@@H](C=S)O[C@H]1ON[C@@H]1O: 48.2 ± 0.8, +11.9 ± 0.8
- O=C1C=C(S)C(=O)O1.c1ccoc1 → O=C1OC(=O)C(C2C=CCO2)=C1S: 46.0 ± 0.9, -7.9 ± 0.9
- CC(=O)O.COC(=O)C1=CC(=O)OC1=O → C=C(O)OC1(O)OC(=O)C=C1C(=O)OC: 42.0 ± 0.7, +21.7 ± 0.6
- C=CO.O=C1C=C(CO)C(=O)O1 → C=COC1(CO)CC(=O)OC1=O: 52.8 ± 0.5, -10.0 ± 0.5
- CBC.CC(=O)C1=CC(=O)OC1=O → CB(C)C1(C(C)=O)CC(=O)OC1=O: 5.5 ± 0.9, -37.4 ± 0.9
- C=CO.O=C1C=C([SiH3])C(=O)O1 → O=CCC1([SiH3])CC(=O)OC1=O: 22.9 ± 0.8, -30.0 ± 0.8
- CS.O=C1C=CC(=O)O1 → CSC1CC(=O)OC1=O: 44.0 ± 0.7, -22.3 ± 0.6
- C=CO.O=C1C=C([SiH3])C(=O)O1 → C=COC1(O)OC(=O)C=C1[SiH3]: 41.4 ± 0.8, -2.9 ± 0.8
- NO.O=C1C=CC(=O)O1 → NOC1(O)C=CC(=O)O1: 36.9 ± 0.7, -8.4 ± 0.6
- CC(C)C1=CC(=O)OC1=O.CS → CSC1(O)OC(=O)C=C1C(C)C: 39.1 ± 0.8, -2.1 ± 0.8
- CS.N#CC1=CC(=O)OC1=O → CSC1(O)OC(=O)C=C1C#N: 36.5 ± 0.8, -8.0 ± 0.8
- NN.O=C1C=C(CF)C(=O)O1 → NNC1(O)OC(=O)C=C1CF: 30.9 ± 0.8, -12.2 ± 0.8
- CS(=O)C1=CC(=O)OC1=O.F → CS(=O)C1=CC(O)(F)OC1=O: 38.9 ± 0.8, -2.7 ± 0.8